Calculated relative energies of isomers, eV (gas phase, no zero-point energy; best shapes found; ±0.03 eV)

| isomer | energy |
|---|---|
| FCC1=CCOC1(F)F | 0.00 |
| C=CC(=C)OC(F)(F)F | 0.28 |
| C=C=CCOC(F)(F)F | 0.93 |